Lowest calculated barriers found (gas phase, electronic energies; products apart; closed-shell steps only; machine-learned potential)

**CC1(C)BCOC1(N)CN**

| product | barrier (kcal/mol) | reaction energy (kcal/mol) | kind |
|---|---|---|---|
| CC(C)(BCO)C(=N)CN | 54 ± 1 | 9 ± 1 |  |

**CCC(C)(C)C(N)N**

| product | barrier (kcal/mol) | reaction energy (kcal/mol) | kind |
|---|---|---|---|
| CCC(C)(C)C=N.N | 56 ± 1 | 11 ± 1 | loss of ammonia |

**CC1=C(CBr)CCOC1F**

| product | barrier (kcal/mol) | reaction energy (kcal/mol) | kind |
|---|---|---|---|
| Br.C=C1CCOC(F)C1=C | 44 ± 1 | 23 ± 1 | loss of hydrogen bromide |
| CC1=COCCC1(F)CBr | 57 ± 1 | 2 ± 1 | [1,3] shift of a group |
| C=C/C(CBr)=C(/C)C(O)F | 77 ± 1 | 14 ± 1 |  |
| CC/C(CBr)=C(/C)C(=O)F | 94 ± 2 | -8 ± 1 |  |
| CC(=C/F)/C(=C\Br)CCO | 104 ± 1 | 24 ± 1 |  |

**C[C@@H]1CN(CN)O[C@@H]1C**

| product | barrier (kcal/mol) | reaction energy (kcal/mol) | kind |
|---|---|---|---|
| C[C@H](C/N=C/N)[C@@H](C)O | 58 ± 2 | -37 ± 1 |  |
| C[C@H](C/N=C\N)[C@@H](C)O | 60 ± 1 | -36 ± 1 |  |
| C[C-]1O[NH+](CN)CC1C | 76 ± 1 | 71 ± 1 | hydrogen shift |

**COC(O)(F)/C(C)=C(/C)N**

| product | barrier (kcal/mol) | reaction energy (kcal/mol) | kind |
|---|---|---|---|
| COC(=O)/C(C)=C(/C)N.F | 20 ± 1 | -10 ± 1 | loss of hydrogen fluoride |
| C/C(N)=C(\C)C(=O)F.CO | 39 ± 1 | -2 ± 1 | loss of methanol |
| CO/C(F)=C(/C)C(C)=N.O | 45 ± 1 | 23 ± 1 | loss of water |
| CO/C(F)=C(\C)C(C)(N)O | 64 ± 1 | 16 ± 1 | [1,3] shift of a group |

**S=NSC#CPC1(Cl)CO1**

| product | barrier (kcal/mol) | reaction energy (kcal/mol) | kind |
|---|---|---|---|
| O=C(Cl)CC(=C=P)SN=S | 45 ± 2 | -39 ± 2 |  |
| OC/C(Cl)=P/C#CSN=S | 46 ± 2 | -15 ± 2 |  |

**SC#CC1CC=CC1**

| product | barrier (kcal/mol) | reaction energy (kcal/mol) | kind |
|---|---|---|---|
| S=C=CC1CC=CC1 | 45 ± 1 | -12 ± 1 |  |
| S[C][C@@]12[C@H]3C[C@@H]1[C@@H]2C3 | 64 ± 1 | 59 ± 1 |  |
| SC1=C[C@@H]2C=C[C@H]1C2 | 71 ± 1 | -13 ± 1 |  |
| C=CC1CC=C=C1S | 76 ± 1 | 42 ± 1 | [3,3] sigmatropic shift |

**N[C@@H]1C[C@@H](CO)CO1**

| product | barrier (kcal/mol) | reaction energy (kcal/mol) | kind |
|---|---|---|---|
| N=CCC(CO)CO | 59 ± 1 | 9 ± 1 |  |
| C=O.NC1CCCO1 | 95 ± 1 | 20 ± 1 | loss of formaldehyde |
| CC(CO)COC=N | 97 ± 1 | 5 ± 1 |  |

**C=N[C@@](C)(CN)[C@@H](C)Br**

| product | barrier (kcal/mol) | reaction energy (kcal/mol) | kind |
|---|---|---|---|
| C/N=C(\C)C(C)Br.C=N | 49 ± 1 | 19 ± 1 |  |
| C[C@@H](Br)[C@]1(C)CNCN1 | 49 ± 1 | -11 ± 1 |  |
| C=N.C=N[C@H](C)[C@@H](C)Br | 105 ± 1 | 22 ± 1 |  |

**C=CCSC(C)=C(C)C**

| product | barrier (kcal/mol) | reaction energy (kcal/mol) | kind |
|---|---|---|---|
| C=CCC(C)(C)C(C)=S | 23 ± 1 | -3 ± 1 | [3,3] sigmatropic shift |
| C=C=C.CC(=S)C(C)C | 58 ± 1 | 31 ± 1 |  |

**CC(C)(C)C#CCN**

| product | barrier (kcal/mol) | reaction energy (kcal/mol) | kind |
|---|---|---|---|
| C#CC(C)(C)C.C=N | 83 ± 1 | 24 ± 1 |  |
| CC(C)(C)/C=C1\CN1 | 89 ± 2 | 9 ± 1 |  |
| CC1(C)C/C1=C/CN | 104 ± 1 | 6 ± 1 |  |

**N[C@@H]1CC[C@H](Br)S[C@]1(N)CF**

| product | barrier (kcal/mol) | reaction energy (kcal/mol) | kind |
|---|---|---|---|
| Br.N[C@@H]1CC=CS[C@]1(N)CF | 38 ± 1 | 17 ± 1 | loss of hydrogen bromide |
| N=C(CF)[C@H](N)CC[C@@H](S)Br | 48 ± 1 | 18 ± 1 |  |
| N/C(CF)=C(\N)CCC(S)Br | 53 ± 1 | 14 ± 1 |  |
| N/C(=C/F)[C@H](N)CC[C@@H](S)Br | 78 ± 1 | 22 ± 1 |  |
| N[C@H](C/C=C/Br)[C@](N)(S)CF | 80 ± 2 | 23 ± 1 |  |